Computed reactions, easiest found (gas phase, electronic energies; reactants and products apart; closed-shell steps only; from a machine-learned potential)

product, barrier, reaction energy (kcal/mol)

BC1=COC1.CNC1CO1
BC1=COC(NC)COC1	61.0 ± 0.7	-50.9 ± 0.7
BC1=CO[C@@H]1C[C@H](O)NC	79.8 ± 0.7	-42.0 ± 0.7
CSS/C=[N+](/C)[BH2-]COC#CBr
CS[S+]1[CH-]N(C)BCO/C=C\1Br	31.9 ± 0.8	-13.2 ± 0.8
CC1=NCC1(C)Cl
C=N/C(C)=C(\C)Cl	36.9 ± 0.5	2.1 ± 0.5  (ring opening)
C=C1CN=C1C.Cl	56.4 ± 0.5	21.4 ± 0.5  (loss of hydrogen chloride)
CC1=NC1(C)CCl	59.0 ± 2.1	11.8 ± 0.5
C=C(C)Cl.CC#N	59.9 ± 2.1	-1.5 ± 0.5  (retro-[2+2] cycloaddition)
C=C1NCC1(C)Cl	77.2 ± 0.5	6.8 ± 0.5  ([1,3] hydrogen shift)
NC(=O)N1CCC=N1
N=C(O)N1CCC=N1	49.4 ± 0.6	17.4 ± 0.6  ([1,3] hydrogen shift)
O=C1NC2CCN1N2	58.8 ± 0.6	18.6 ± 0.6
NC1(O)N2C=CCN21	64.6 ± 0.6	51.3 ± 0.6
C1CN=NC1.N=C=O	77.7 ± 0.6	27.8 ± 0.6  (loss of isocyanic acid)